Computed reactions, easiest found (gas phase, no zero-point energy; reactants and products apart; closed-shell steps only; machine-learned potential)

reaction, barrier, reaction energy (kcal/mol)
C=C=CC=C.C=CN(C)C>>C=C1C=CCC(N(C)C)C1  20.3 ± 0.7  -53.9 ± 0.7
C=C=CC=C.C=CN(C)C>>C#C[C@@H](C=C)[C@H](C)N(C)C  33.8 ± 0.7  -12.5 ± 0.7
C=C=CC=C.C=CN(C)C>>C=CC#CCC(C)N(C)C  36.8 ± 0.7  -19.9 ± 0.7
C=C=CC=C.C=CN(C)C>>C=CN(C)CC(=C)/C=C\C  43.3 ± 0.7  -33.6 ± 0.7
BC.C=C=Cc1ccc(F)cc1>>C=C(BC)Cc1ccc(F)cc1  1.0 ± 0.8  -46.0 ± 0.8
BC.C=C=Cc1ccc(F)cc1>>C=C=C[C@]1(BC)C=C[C@H](F)C=C1  40.3 ± 0.9  3.5 ± 0.9
BC.C=C=Cc1ccc(F)cc1>>C=C=CC1=CCC(F)=CC1BC  42.6 ± 0.9  -0.3 ± 0.9
BC.C=C=Cc1ccc(F)cc1>>BCC1(C=C=C)C=CC(F)=CC1  70.3 ± 2.2  11.2 ± 0.9
C#CC(O)CCc1ccccc1>>OC1=C=C[C@@H]2C=CC=C[C@H]2CC1  60.5 ± 0.5  24.9 ± 0.5
C#CC(O)CCc1ccccc1>>C=C1OC1CCc1ccccc1  78.1 ± 0.5  1.7 ± 0.5
C#CC(O)CCc1ccccc1>>C#C.O=CCCc1ccccc1  78.9 ± 0.5  15.8 ± 0.5